Calculated reactions (electronic energies, gas phase; relative to separate molecules)

CCC/C=C1\SC1(CC)CC

| product | barrier (kJ/mol) |
|---|---|
| C/C=C(CC)\C(S)=C\CCC | 210 ± 3 |

NC(=O)C1CO1.O=[O+][O-]

| product | barrier (kJ/mol) |
|---|---|
| NC(=O)C1(OOO)CO1 | 117 ± 9 |